Loss of isocyanic acid, calculated (gas phase, electronic energies; products apart; closed-shell steps only; ±0.5 kcal/mol)

(barrier, reaction energy; kcal/mol)
- N#COCC1CC1 → C=C1CC1.N=C=O: 43.5, 3.9
- NC(=O)CC(=O)Cl → C=C(O)Cl.N=C=O: 48.6, 32.5
- N=C(O)SN → N=C=O.NS: 50.5, 7.7
- C=CC(C)(Cl)C(N)=O → C/C=C(/C)Cl.N=C=O: 58.1, 12.1
- C=CC(C)(Cl)C(N)=O → C/C=C(\C)Cl.N=C=O: 60.0, 13.4
- NC(=O)CC(=O)Cl → CC(=O)Cl.N=C=O: 77.9, 11.9
- C=CC(C)(Cl)C(N)=O → C=CC(C)Cl.N=C=O: 86.7, 15.6